Easiest reactions found, calculated (gas phase, no zero-point energy; products apart; closed-shell steps only; from a machine-learned potential, ±0.9 kcal/mol)

reactant: O=S(=O)(O)Oc1ccc(C(F)(F)F)cc1
product: O=S(=O)=O.Oc1ccc(C(F)(F)F)cc1
reaction energy: 20.5 kcal/mol
barrier: 37.2 kcal/mol

* * *

reactant: Nc1ccc(-c2ccc(Cl)cc2)cc1
product: N=C1C=CC(c2ccc(Cl)cc2)=CC1
reaction energy: 28.2 kcal/mol
barrier: 81.8 kcal/mol

* * *

reactant: CP(C)c1ccc(C(N)=O)cc1
product: CP(C)c1ccc(C(=N)O)cc1
reaction energy: 11.2 kcal/mol
barrier: 44.8 kcal/mol

reactant: CP(C)c1ccc(C(N)=O)cc1
product: CP(C)c1ccccc1.N=C=O
reaction energy: 17.7 kcal/mol
barrier: 80.1 kcal/mol

reactant: CP(C)c1ccc(C(N)=O)cc1
product: CP(C)C1=CCC2(C=C1)OC2=N
reaction energy: 67.1 kcal/mol
barrier: 82.6 kcal/mol